Computed reactions, easiest found (gas phase, electronic energies; products apart; closed-shell steps only)

{
  "reactant": "CN1NC2=NSNC1(O)C2",
  "reactions_kj_mol": [
    {
      "product": "CNNC1=NSNC(=O)C1",
      "barrier": 103,
      "reaction_energy": -203,
      "error": 3
    },
    {
      "product": "C=C(N=S)NN(C)C(=N)O",
      "barrier": 141,
      "reaction_energy": -32,
      "error": 9
    },
    {
      "product": "CN1N/C(=N/SN)CC1=O",
      "barrier": 150,
      "reaction_energy": -198,
      "error": 4
    },
    {
      "product": "CNNC1=NSN=C(O)C1",
      "barrier": 188,
      "reaction_energy": -183,
      "error": 3
    }
  ]
}

{
  "reactant": "N=CCON(O)CCl",
  "reactions_kj_mol": [
    {
      "product": "N=CCO.O=NCCl",
      "barrier": 185,
      "reaction_energy": -20,
      "error": 2
    },
    {
      "product": "N/C=C/ON(O)CCl",
      "barrier": 295,
      "reaction_energy": 16,
      "error": 2,
      "type": "[1,3] hydrogen shift"
    },
    {
      "product": "C=N.C=O.O=NCCl",
      "barrier": 324,
      "reaction_energy": 87,
      "error": 3
    },
    {
      "product": "N=CC=O.ONCCl",
      "barrier": 356,
      "reaction_energy": -75,
      "error": 2
    },
    {
      "product": "CCl.N=CCON=O",
      "barrier": 448,
      "reaction_energy": 3,
      "error": 2,
      "type": "loss of chloromethane"
    }
  ]
}

{
  "reactant": "CCC(C)CC[SiH2]C",
  "reactions_kj_mol": [
    {
      "product": "CC[C@@H](C)[C@H](C)[SiH2]C",
      "barrier": 371,
      "reaction_energy": 7,
      "error": 2
    },
    {
      "product": "C=CCC.CC[SiH2]C",
      "barrier": 383,
      "reaction_energy": 100,
      "error": 9
    },
    {
      "product": "CCC(CC)C[SiH2]C",
      "barrier": 383,
      "reaction_energy": 4,
      "error": 2
    },
    {
      "product": "C=CCC[SiH2]C.CC",
      "barrier": 475,
      "reaction_energy": 99,
      "error": 2,
      "type": "loss of ethane"
    }
  ]
}

{
  "reactant": "CCN1C=C[C@@H](O)[C@@]1(C)SC",
  "reactions_kj_mol": [
    {
      "product": "CC/N=C/C=C(/O)C(C)SC",
      "barrier": 298,
      "reaction_energy": 10,
      "error": 3
    },
    {
      "product": "CCN(/C=C\\C=O)C(C)SC",
      "barrier": 358,
      "reaction_energy": 25,
      "error": 3
    }
  ]
}